Calculated barriers (gas phase, electronic energies; relative to separate molecules)

From C=CC(C=C)=CCO

| product | barrier (kJ/mol) | kind |
|---|---|---|
| C=CC1=CCC1CO | 172 ± 1 | ring closure (ring of 4) |
| C=CC1=CCOC1C | 222 ± 1 |  |
| C=CC1=CCOCC1 | 254 ± 2 |  |
| C=C/C(=C/C)C1CO1 | 271 ± 9 |  |
| C=C=C(C=C)C=C.O | 317 ± 2 | loss of water |

From C/C=N/CCO.CC(=O)C1CO1

| product | barrier (kJ/mol) | kind |
|---|---|---|
| C/C(OC(C)NCCO)=C1/CO1 | 177 ± 4 | addition |
| CC(=O)[C@@]1([C@H](C)NCCO)CO1 | 352 ± 4 | addition |